Calculated reaction path (electronic energies, gas phase; ±2 kJ/mol)

C=CC(O)OC=S → C=CC=O.O=CS

13
reactant, positions in Å
C -0.16 -0.27 -2.34
C 0.59 0.06 -1.28
C -0.00 0.32 0.05
O 0.47 1.53 0.54
O 0.43 -0.78 0.92
C -0.12 -0.87 2.11
S -1.21 0.13 2.80
H -1.23 -0.35 -2.25
H 0.28 -0.45 -3.30
H 1.66 0.15 -1.35
H -1.09 0.28 0.04
H -0.06 1.74 1.31
H 0.24 -1.75 2.62

13
transition state, 75 kJ/mol above the reactant
C 0.06 -0.29 -2.36
C 0.65 0.41 -1.39
C -0.06 0.67 -0.16
O 0.40 1.51 0.67
O 0.21 -1.16 0.94
C -0.26 -1.06 2.08
S -0.93 0.33 2.82
H -0.94 -0.68 -2.23
H 0.56 -0.50 -3.30
H 1.66 0.80 -1.48
H -1.09 0.34 -0.06
H -0.20 1.32 1.61
H -0.26 -1.96 2.71

13
product, 7 kJ/mol relative to the reactant
C 0.90 -0.14 -2.69
C 1.02 0.81 -1.75
C 0.39 0.63 -0.44
O 0.47 1.45 0.46
O -1.26 -1.53 1.41
C -1.46 -1.18 2.55
S -0.98 0.35 3.27
H 0.33 -1.04 -2.48
H 1.35 -0.05 -3.66
H 1.59 1.72 -1.92
H -0.18 -0.30 -0.30
H -0.41 0.84 2.15
H -1.98 -1.82 3.27

Changing bonds at start, saddle and product (Å; atoms numbered as listed): C3-O5 1.46, 2.15, 3.29; O4-H12 0.97, 1.13, 2.00; S7-H12 2.47, 1.73, 1.35